Calculated reactions, lowest barriers found (gas phase, no zero-point energy; products apart; closed-shell steps only)

reaction, reaction energy, barrier (kJ/mol)
C=C(C)/C(C)=N/OCC >> C=C.C=C(C)C(C)N=O  +168 ± 3  286 ± 3
CNC(C)(C)/C=C(/C)O >> C=C(O)C=C(C)C.CN  +64 ± 3  293 ± 3
C[C@@H](N)[C@@H]1CC(=O)CO1 >> C/C(N)=C/CC(=O)CO  +4 ± 3  294 ± 3
C[C@@H](N)[C@@H]1CC(=O)CO1 >> CC(N)/C=C/C(=O)CO  +36 ± 3  300 ± 3
C[C@@H](N)[C@@H]1CC(=O)CO1 >> CO[C@H]1CC(=O)N[C@@H]1C  -48 ± 3  316 ± 3
C[C@@H](N)[C@@H]1CC(=O)CO1 >> C[C@H]1NCC(=O)C[C@@H]1O  -14 ± 3  322 ± 3
C[C@@H](N)[C@@H]1CC(=O)CO1 >> C=C(O)CO/C=C(\C)N  +113 ± 3  330 ± 3
C[C@@H](N)[C@@H]1CC(=O)CO1 >> C[C@@H](N)[C@@H]1CC(O)=CO1  +57 ± 3  343 ± 3
C[C@@H](N)[C@@H]1CC(=O)CO1 >> CC(N)CCC(=O)C=O  +22 ± 3  350 ± 9
C[C@@H](N)[C@@H]1CC(=O)CO1 >> N[C@@H]1C[C@]2(O)CO[C@H]1C2  +17 ± 3  358 ± 3
C[C@@H](N)[C@@H]1CC(=O)CO1 >> CC=N.O=C1CCOC1  +99 ± 3  453 ± 3
O=NC12OC(=S)N1O2 >> O=NC(=O)OC1=NS1  -158 ± 2  38 ± 9